Loss of bromide, calculated barrier and reaction energy (gas phase, no zero-point energy; products in contact; from a machine-learned potential, ±0.7 kcal/mol)

(barrier, reaction energy; kcal/mol)
[O-]CC(Br)c1ccc(F)cc1 → Fc1ccc(C2CO2)cc1.[Br-]: 1.2, -23.5
[O-]CC(Br)C1CCC1 → OCC=C1CCC1.[Br-]: 18.0, -32.9
CC(=O)NC(Br)C[O-] → CC(=O)OCC=N.[Br-]: 18.9, -29.6
COc1ccc(C(Br)C[O-])cc1 → COC1=CC2OCC=C2C=C1.[Br-]: 19.0, -12.2
COCC(Br)C[O-] → CO/C=C/CO.[Br-]: 18.6, -39.1